Calculated reactions, lowest barriers found (electronic energies, gas phase; closed-shell steps only; ±0.02 eV)

Start: CC1=NC(=N)OC1
1. CC(C=O)N=C=N; activation energy 2.45 eV   ΔE 0.65 eV
2. C/C(CO)=N/C#N; activation energy 2.97 eV   ΔE 0.63 eV
3. C=C1COC(=N)N1; activation energy 3.35 eV   ΔE 0.15 eV  ([1,3] hydrogen shift)
4. C/C(=C/O)N=C=N; activation energy 3.36 eV   ΔE 0.70 eV
5. CC(=N)COC#N; activation energy 3.40 eV   ΔE 1.10 eV
6. Cc1coc(N)n1; activation energy 3.82 eV   ΔE -0.37 eV  ([1,5] hydrogen shift)